Calculated reactions, lowest barriers found (electronic energies, gas phase; relative to separate molecules; products apart, ions in contact; closed-shell steps only; machine-learned potential)

O[SiH2]CC#CCCS
  C=C=CCCS.O=[SiH2]   Ea = 46.8 ± 0.6 kcal/mol; ΔE 52.0 ± 0.6 kcal/mol
  C=C=CC[SiH2]O.C=S   Ea = 49.5 ± 0.6 kcal/mol; ΔE 33.2 ± 0.6 kcal/mol
  CC#CCCS[SiH2]O   Ea = 70.2 ± 0.6 kcal/mol; ΔE -13.3 ± 0.6 kcal/mol
  O[SiH2]C/C=C1\CCS1   Ea = 74.0 ± 0.6 kcal/mol; ΔE -10.5 ± 0.6 kcal/mol
  C=S.CC#CC[SiH2]O   Ea = 85.8 ± 0.6 kcal/mol; ΔE 28.3 ± 0.6 kcal/mol

CC=C=NC(NC)OCC
  CCC#N.CCO/C=N/C   Ea = 20.3 ± 0.7 kcal/mol; ΔE -18.4 ± 0.7 kcal/mol
  C/C=C\N=C/OCC.C=N   Ea = 37.6 ± 0.7 kcal/mol; ΔE 7.0 ± 0.7 kcal/mol
  CCC(C)C#N.CNC=O   Ea = 56.8 ± 2.1 kcal/mol; ΔE -39.1 ± 0.7 kcal/mol
  C=C.CC=C=NC(O)NC   Ea = 73.5 ± 0.7 kcal/mol; ΔE 17.4 ± 0.7 kcal/mol  (loss of ethylene)

C[C@H]1CS[C@H](O)C1
  CC(CS)CC=O   Ea = 46.9 ± 0.5 kcal/mol; ΔE 10.9 ± 0.5 kcal/mol
  CC1C=CSC1.O   Ea = 71.5 ± 0.5 kcal/mol; ΔE 13.6 ± 0.5 kcal/mol  (loss of water)
  CC(/C=C\O)CS   Ea = 72.7 ± 0.5 kcal/mol; ΔE 16.5 ± 0.5 kcal/mol
  C[C@H]1CSC[C@@H]1O   Ea = 103.4 ± 0.5 kcal/mol; ΔE 1.2 ± 0.5 kcal/mol

CO[C@]1([C@@H](C)[SiH2]C)N[C@@H]1C
  CO.C[SiH2][C@H](C)C1=N[C@@H]1C   Ea = 62.2 ± 0.7 kcal/mol; ΔE 20.9 ± 0.7 kcal/mol  (loss of methanol)
  CC/N=C(\OC)C(C)[SiH2]C   Ea = 68.4 ± 0.7 kcal/mol; ΔE -16.3 ± 0.7 kcal/mol

CC(F)CCCl.N#COC(=N)F
  C=C(F)CCCl.N=C=O.N=CF   Ea = 66.2 ± 0.8 kcal/mol; ΔE -4.3 ± 0.8 kcal/mol  (loss of isocyanic acid)

CC(C)([OH2+])Br
  Br.CC(C)=[OH+]   Ea = 24.9 ± 0.4 kcal/mol; ΔE -10.0 ± 0.4 kcal/mol  (loss of hydrogen bromide)

CC(C)=C(O)CC(C)(C)N=N
  CC1(C)CC(=O)C(C)(C)N1N   Ea = 31.6 ± 0.8 kcal/mol; ΔE -17.0 ± 0.8 kcal/mol
  CC(C)(C)N=N.CC(C)=C=O   Ea = 85.5 ± 0.8 kcal/mol; ΔE 21.2 ± 0.8 kcal/mol

CCN1CCC=C(Br)O1
  C=CC(=O)Br.C=NCC   Ea = 19.6 ± 0.6 kcal/mol; ΔE -15.1 ± 0.6 kcal/mol  (retro-[4+2] cycloaddition)
  C/C=N\CCCC(=O)Br   Ea = 25.3 ± 0.6 kcal/mol; ΔE -43.1 ± 0.6 kcal/mol
  C=C/C=C(/Br)ONCC   Ea = 75.2 ± 0.6 kcal/mol; ΔE 15.7 ± 0.7 kcal/mol

NC[C@](O)(F)[C@H](Cl)C=O
  NCC(=O)F.O/C=C/Cl   Ea = 33.8 ± 0.6 kcal/mol; ΔE 17.4 ± 0.6 kcal/mol
  O[C@@H]1NC[C@](O)(F)[C@@H]1Cl   Ea = 38.0 ± 0.7 kcal/mol; ΔE -2.7 ± 0.6 kcal/mol
  NCC(=O)F.O/C=C\Cl   Ea = 39.9 ± 0.6 kcal/mol; ΔE 12.8 ± 0.6 kcal/mol
  F.NCC(=O)C(Cl)C=O   Ea = 47.0 ± 0.6 kcal/mol; ΔE 13.4 ± 0.6 kcal/mol  (loss of hydrogen fluoride)
  F.NC/C(O)=C(\Cl)C=O   Ea = 49.0 ± 0.6 kcal/mol; ΔE 10.3 ± 0.6 kcal/mol  (loss of hydrogen fluoride)
  NC[C@@]1(F)O[C@H](O)[C@H]1Cl   Ea = 57.7 ± 0.7 kcal/mol; ΔE 12.3 ± 0.6 kcal/mol
  NC/C(F)=C(/Cl)C=O.O   Ea = 59.6 ± 0.6 kcal/mol; ΔE 24.7 ± 0.6 kcal/mol  (loss of water)
  N/C=C(\O)F.O/C=C/Cl   Ea = 62.2 ± 0.6 kcal/mol; ΔE 38.1 ± 0.6 kcal/mol

CN(O)CN=N
  CN([O-])CN=[NH2+]   Ea = 31.6 ± 0.4 kcal/mol; ΔE 16.3 ± 2.0 kcal/mol  ([1,5] hydrogen shift)
  CN(C)O.N#N   Ea = 45.7 ± 0.4 kcal/mol; ΔE -54.1 ± 0.4 kcal/mol  (loss of nitrogen)
  C[NH+]([O-])CN=N   Ea = 50.4 ± 0.4 kcal/mol; ΔE 17.7 ± 0.4 kcal/mol  ([1,2] hydrogen shift)
  N#N.[CH]N(C)O.[H][H]   Ea = 53.0 ± 0.4 kcal/mol; ΔE 7.0 ± 0.4 kcal/mol
  C=NN.C=NO   Ea = 54.0 ± 0.4 kcal/mol; ΔE 6.2 ± 0.4 kcal/mol
  C/N=C/N=N.O   Ea = 60.9 ± 0.4 kcal/mol; ΔE -22.0 ± 0.4 kcal/mol  (loss of water)
  C=NCN=N.O   Ea = 65.7 ± 0.4 kcal/mol; ΔE -19.7 ± 0.4 kcal/mol  (loss of water)

C=C(N)[C@H](OC)[C@H](C)C[SiH3]
  C/C(N)=C/C(C)C[SiH3].C=O   Ea = 52.0 ± 0.7 kcal/mol; ΔE 12.1 ± 0.7 kcal/mol  (loss of formaldehyde)
  C=CC[SiH3].CO/C=C(/C)N   Ea = 60.2 ± 0.7 kcal/mol; ΔE 25.2 ± 0.7 kcal/mol
  CO[C@@H](C(C)=N)[C@H](C)C[SiH3]   Ea = 66.5 ± 0.7 kcal/mol; ΔE -2.9 ± 0.7 kcal/mol  ([1,3] hydrogen shift)
  C/C=C\[SiH3].CO/C=C(\C)N   Ea = 68.0 ± 0.7 kcal/mol; ΔE 28.1 ± 0.7 kcal/mol
  C=C(N)CC(C)C[SiH2]OC   Ea = 72.5 ± 0.7 kcal/mol; ΔE -36.1 ± 0.7 kcal/mol
  [CH-]=C([NH3+])[C@H](OC)[C@H](C)C[SiH3]   Ea = 74.7 ± 0.7 kcal/mol; ΔE 67.7 ± 0.7 kcal/mol  ([1,3] hydrogen shift)
  C=C=N.C[OH+][CH-]C(C)C[SiH3]   Ea = 107.4 ± 0.7 kcal/mol; ΔE 116.9 ± 0.7 kcal/mol

CC=C=C(N=O)C(C)C
  C=CC1=C(C(C)C)N1O   Ea = 50.8 ± 0.6 kcal/mol; ΔE 17.9 ± 0.6 kcal/mol